[1,2] shift of a group, calculated barrier and reaction energy (gas phase, no zero-point energy; closed-shell steps only)

(barrier, reaction energy; kcal/mol)
O=[N+]([O-])CC=C=CBr | O=NOCC=C=CBr | 62.3 ± 0.6 | 1.8 ± 0.6
O=C(C#CF)N1NCS1 | [O-]/C(C#CF)=N\[S+]1CN1 | 40.7 ± 2.1 | -2.0 ± 0.7
CC(C)(C)C1C=COC1=[OH+] | CC(C)(C)C1(O)C=CC=[O+]1 | 27.0 ± 0.4 | 7.2 ± 0.4
C=CCC=C=CC[N+](=O)[O-] | C=CCC=C=CCON=O | 60.7 ± 0.7 | 2.4 ± 0.7
CN(C)C=C=CC[N+](=O)[O-] | CN(C)C=C=CCON=O | 60.1 ± 0.7 | 2.8 ± 0.7
N#CC1=CC(=O)C=CC1([O-])O | N#CC1(O)C=C([O-])C=CC1=O | 15.8 ± 0.8 | 3.5 ± 0.8
CC=C=CC#N | [C-]#[N+]C=C=CC | 59.9 ± 0.4 | 24.6 ± 0.4
C=C=CC[N+](=O)[O-] | C=C=CCON=O | 61.2 ± 0.5 | 2.2 ± 0.5
C=C1COC1(C)S | C=C1CO[SH+][C-]1C | 47.5 ± 0.5 | 37.4 ± 0.5
Cl[BH2-]C1=[N+]2OCC(N1)S2 | Cl[BH2-][C@]12N=[S+][C@H](CO1)N2 | 15.9 ± 0.6 | 8.8 ± 0.7